Computed reactions, easiest found (gas phase, electronic energies; products apart)

Start: C=C(F)N1CSCO1

| product | barrier (kcal/mol) | reaction energy (kcal/mol) |
|---|---|---|
| C/C(F)=N\CSC=O | 31 ± 1 | -53 ± 1 |
| C/C(F)=N/CSC=O | 40 ± 2 | -54 ± 1 |
| C=NC(=C)F.O=CS | 53 ± 1 | -21 ± 1 |